Calculated reactions, lowest barriers found (gas phase, no zero-point energy; relative to separate molecules; products apart, ions in contact; closed-shell steps only; machine-learned potential)

From CNN(C)C(C)/N=C/Br

| product | barrier (kJ/mol) | reaction energy (kJ/mol) | kind |
|---|---|---|---|
| C/C=N\CBr.C/N=N/C | 172 ± 3 | +46 ± 3 |  |
| C=N.CNC(C)/N=C/Br | 283 ± 3 | -18 ± 3 |  |

From OCN1C[C@@H]2C[C@@]21P

| product | barrier (kJ/mol) | reaction energy (kJ/mol) | kind |
|---|---|---|---|
| C=O.P[C@]12C[C@H]1CN2 | 175 ± 2 | +78 ± 2 | loss of formaldehyde |
| CC1CN(CO)C1=P | 244 ± 9 | -99 ± 2 |  |
| OC[NH+]1CC2[CH-]C21P | 290 ± 2 | +255 ± 2 | hydrogen shift |

From C[C@@H]1CC=C[C@H]1C(N)N

| product | barrier (kJ/mol) | reaction energy (kJ/mol) | kind |
|---|---|---|---|
| CC1C=CCC1.N=CN | 234 ± 3 | +48 ± 3 |  |
| C[C@@H]1CC=C[C@H]1C=N.N | 238 ± 3 | +56 ± 3 | loss of ammonia |
| NC(N)[C@@H]1C[C@H]2C[C@@H]1C2 | 342 ± 9 | +55 ± 3 |  |

From C[C@@H]([SiH3])[C@H](CN)N=C=N

| product | barrier (kJ/mol) | reaction energy (kJ/mol) | kind |
|---|---|---|---|
| C/C([SiH3])=C/CN.N#CN | 190 ± 3 | +63 ± 3 |  |
| CC([SiH3])/C=C\N.N#CN | 206 ± 3 | +43 ± 3 |  |
| C=C[SiH3].N=C/N=C/CN | 254 ± 3 | +125 ± 3 |  |
| C=N.CC([SiH3])/C=N/C=N | 264 ± 3 | +106 ± 3 |  |
| CC=[SiH2].N=C/N=C/CN | 283 ± 3 | +200 ± 3 |  |
| C[C@@H]([SiH3])[C@H](CN)NC#N | 333 ± 3 | -20 ± 3 |  |
| CC[SiH3].N#C/N=C/CN | 381 ± 3 | +67 ± 3 |  |
| C=N.CC([SiH3])CN=C=N | 439 ± 3 | +104 ± 3 |  |

From CC1=C(N)C(N=O)S1

| product | barrier (kJ/mol) | reaction energy (kJ/mol) | kind |
|---|---|---|---|
| CC(=S)/C(N)=C\N=O | 91 ± 9 | -44 ± 3 | ring opening |
| CC1(N=O)SC=C1N | 94 ± 3 | +1 ± 2 | [1,3] shift of a group |
| CC1=[S+]C([N-]O)C1=N | 135 ± 9 | +106 ± 9 | [1,5] hydrogen shift |
| CC(=C=[NH2+])S/C=N/[O-] | 194 ± 2 | +161 ± 2 | ring opening |

From OC(F)C1=CCNP1

| product | barrier (kJ/mol) | reaction energy (kJ/mol) | kind |
|---|---|---|---|
| OC(F)c1cc[nH]p1.[H][H] | 160 ± 2 | +5 ± 2 | loss of hydrogen |
| F.O=CC1=CCNP1 | 177 ± 2 | +32 ± 2 | loss of hydrogen fluoride |
| O[C@@H](F)[C@H]1[C@H]2CNP12 | 216 ± 9 | +53 ± 2 |  |
| F.O/C=C1\C=CNP1 | 291 ± 2 | +42 ± 2 | loss of hydrogen fluoride |
| OC(F)C1=[PH]=NCC1 | 366 ± 2 | +174 ± 2 | [1,4] hydrogen shift |

From C[C@@H]1C[C@@H]2O[C@@H](F)[C@]12C

| product | barrier (kJ/mol) | reaction energy (kJ/mol) | kind |
|---|---|---|---|
| C[C@@H]1C=C[C@]1(C)[C@@H](O)F | 260 ± 3 | -20 ± 3 |  |

From CNC(=O)N=S.O=C1CN=C1F

| product | barrier (kJ/mol) | reaction energy (kJ/mol) | kind |
|---|---|---|---|
| CN/C([O-])=N/[S+]1C(=O)CN=C1F | 62 ± 9 | -171 ± 9 |  |
| CNC(=O)N[S-].O=C1C=[N+]=C1F | 108 ± 9 | +40 ± 9 | hydrogen transfer between molecules |
| CN/C(O)=N/SC1N=C(F)C1=O | 124 ± 9 | -149 ± 9 | addition |
| CN(C(=O)C/N=C/F)C(=O)N=S | 197 ± 9 | -135 ± 9 |  |